Calculated reactions, lowest barriers found (gas phase, electronic energies; reactants and products apart; machine-learned potential)

**C#N.CC(C)C=N**
  CC(C)=CNC=N   barrier 1.49 ± 0.02 eV; reaction energy -0.65 ± 0.02 eV
  CC(C)C1N=CN1   barrier 2.20 ± 0.09 eV; reaction energy 0.04 ± 0.02 eV
  CC(C)/C=N\C=N   barrier 2.29 ± 0.02 eV; reaction energy -0.35 ± 0.02 eV
  CC(C)C(=N)C=N   barrier 3.68 ± 0.02 eV; reaction energy -0.58 ± 0.02 eV

**C#N.CC(C)(C)C=N**
  CC(C)(C)/C=N/C=N   barrier 2.17 ± 0.03 eV; reaction energy -0.47 ± 0.02 eV
  C=NC(=N)C(C)(C)C   barrier 3.59 ± 0.03 eV; reaction energy -0.37 ± 0.02 eV

**C#N.N=CF**
  [C-]#[N+]C(N)F   barrier 2.07 ± 0.02 eV; reaction energy 0.00 ± 0.02 eV
  N=C/N=C\F   barrier 2.58 ± 0.02 eV; reaction energy -0.26 ± 0.02 eV
  N=C/N=C/F   barrier 2.61 ± 0.02 eV; reaction energy -0.29 ± 0.02 eV

**F.N=CBr**
  Br.N=CF   barrier 1.50 ± 0.01 eV; reaction energy 0.06 ± 0.01 eV
  NC(F)Br   barrier 1.57 ± 0.01 eV; reaction energy -0.50 ± 0.01 eV
  FNCBr   barrier 3.84 ± 0.01 eV; reaction energy 1.62 ± 0.01 eV

**C=C(C)C=N.F**
  C/C(=C/N)CF   barrier 0.95 ± 0.02 eV; reaction energy -0.27 ± 0.02 eV
  C=C(C)C(N)F   barrier 1.25 ± 0.02 eV; reaction energy -0.51 ± 0.02 eV
  CC(C)(F)C=N   barrier 1.99 ± 0.02 eV; reaction energy -0.56 ± 0.02 eV
  CC(C=N)CF   barrier 2.28 ± 0.02 eV; reaction energy -0.32 ± 0.02 eV

**CC(C)(C)C=N.F**
  CC(C)(C)C(N)F   barrier 1.26 ± 0.02 eV; reaction energy -0.72 ± 0.02 eV
  CC(C)(C)C(=N)F.[H][H]   barrier 3.24 ± 0.02 eV; reaction energy 0.48 ± 0.02 eV
  CC(C)C.N=CF   barrier 3.53 ± 0.02 eV; reaction energy 0.24 ± 0.02 eV
  CC(C)(C=N)CF.[H][H]   barrier 4.64 ± 0.02 eV; reaction energy 1.05 ± 0.02 eV

**CC(=O)CC=N.F**
  CC(=O)CC(N)F   barrier 1.12 ± 0.02 eV; reaction energy -0.75 ± 0.02 eV
  CC(O)(F)CC=N   barrier 1.40 ± 0.02 eV; reaction energy -0.44 ± 0.02 eV

**F.N=CC(N)=O**
  N=CC(N)(O)F   barrier 1.36 ± 0.02 eV; reaction energy 0.18 ± 0.02 eV
  NC(=O)C(N)F   barrier 1.41 ± 0.02 eV; reaction energy -0.54 ± 0.02 eV
  N.N=CC(=O)F   barrier 1.54 ± 0.02 eV; reaction energy 0.52 ± 0.02 eV
  N[C@@]1(O)N[C@@H]1F   barrier 1.94 ± 0.02 eV; reaction energy 1.13 ± 0.02 eV

**F.N=CCl**
  F.N[C]Cl   barrier 1.21 ± 0.01 eV; reaction energy 1.24 ± 0.01 eV
  NC(F)Cl   barrier 1.53 ± 0.01 eV; reaction energy -0.51 ± 0.01 eV
  Cl.N=CF   barrier 1.57 ± 0.01 eV; reaction energy 0.02 ± 0.01 eV
  N=C(F)Cl.[H][H]   barrier 4.12 ± 0.01 eV; reaction energy 0.86 ± 0.01 eV

**F.N=CF**
  NC(F)F   barrier 1.49 ± 0.01 eV; reaction energy -0.70 ± 0.01 eV
  FCNF   barrier 4.07 ± 0.01 eV; reaction energy 1.77 ± 0.01 eV

**F.N=CB(O)O**
  F.[NH2+]=CB([O-])O   barrier 1.30 ± 0.02 eV; reaction energy 1.25 ± 0.02 eV
  NC(F)B(O)O   barrier 1.35 ± 0.02 eV; reaction energy -0.54 ± 0.02 eV
  C=N.OB(O)F   barrier 1.90 ± 0.02 eV; reaction energy -1.18 ± 0.02 eV
  N=CF.OBO   barrier 3.54 ± 0.02 eV; reaction energy 0.57 ± 0.02 eV

**F.N=COC(F)(F)F**
  N=CF.OC(F)(F)F   barrier 1.55 ± 0.02 eV; reaction energy -0.04 ± 0.02 eV
  NC(F)OC(F)(F)F   barrier 1.72 ± 0.02 eV; reaction energy -0.63 ± 0.02 eV